Lowest calculated barriers found (gas phase, no zero-point energy; relative to separate molecules; products in contact; from a machine-learned potential, ±0.8 kcal/mol)

O=C(O)CC(F)(F)F.[CH2-][S+](C)C
  C[S+](C)C.O=C([O-])CC(F)(F)F   barrier -14.9 kcal/mol, energy change -28.7 kcal/mol
  C[S+](C)C.[O-]/C(O)=C\C(F)(F)F   barrier 6.4 kcal/mol, energy change -8.2 kcal/mol
  C[S+](C)CC(F)(F)CC(=O)O.[F-]   barrier 64.8 kcal/mol, energy change -17.3 kcal/mol